Computed reactions and barriers (gas phase, electronic energies; products apart; machine-learned potential)

C1NSC(=[CH2:1])[N:2]1[OH:3]>>C1NSC([CH2:1][OH:3])=[N:2]1
broken N2–O3; formed C1–O3
barrier 44.9 ± 2.1 kcal/mol   ΔE -42.9 ± 0.5 kcal/mol

C=C1SN[CH2:1][N:2]1[OH:3]>>C=C1SN[CH:1]=[N:2]1.[OH2:3]
broken C1–H4, N2–O3; formed O3–H4
barrier 47.2 ± 2.1 kcal/mol   ΔE -34.2 ± 0.5 kcal/mol

O[N:5]1C(=[CH2:1])[S:2][NH:3][CH2:4]1>>O/[N:5]=C1/[CH2:1][S:2]1.[NH:3]=[CH2:4]
broken S2–N3, C4–N5; formed C1–S2
barrier 57.3 ± 0.6 kcal/mol   ΔE 24.1 ± 0.5 kcal/mol

C=C1S[NH:1][CH2:2][N:3]1O>>C=C(S[N:1]=[CH2:2])[NH:3]O
broken N1–H4, C2–N3; formed N3–H4
barrier 62.0 ± 0.5 kcal/mol   ΔE 11.2 ± 0.5 kcal/mol

O[N:4]1C(=[CH2:1])S[NH:2][CH2:3]1>>O/[N:4]=C(/S[N:2]=[CH2:3])[CH3:1]
broken N2–H5, C3–N4; formed C1–H5
barrier 63.0 ± 0.5 kcal/mol   ΔE -2.3 ± 0.5 kcal/mol

ON1C(=[CH2:1])[S:2][NH:3][CH2:4]1>>ON(C([CH3:1])=[S:2])[CH:4]=[NH:3]
broken S2–N3, C4–H5; formed C1–H5
barrier 72.0 ± 0.5 kcal/mol   ΔE -21.3 ± 0.5 kcal/mol